Reactions found by calculation (gas phase, no zero-point energy; products apart; closed-shell steps only)

reactant: C=C[O:2][CH:1](O)/C=C\[SH:3]
product: C=C[OH:2].O/[CH:1]=C/C=[S:3]
bonds: broken C1–O2, S3–H4; formed O2–H4
barrier: 26.4 ± 0.6 kcal/mol
reaction energy: 8.6 ± 0.6 kcal/mol

reactant: O[CH:2](/C=[CH:1]\S)[O:3]C=[CH2:4]
product: O/[CH:2]=C/[CH:1](S)[CH2:4]C=[O:3]
bonds: broken C2–O3; formed C1–C4
barrier: 30.9 ± 0.6 kcal/mol
reaction energy: -12.6 ± 0.6 kcal/mol

reactant: S/C=C\[CH:1]([O:2]C=[CH2:3])[OH:4]
product: C(=[O:2])[CH3:3].S/C=C\[CH:1]=[O:4]
bonds: broken C1–O2, O4–H5; formed C3–H5
barrier: 31.1 ± 0.6 kcal/mol
reaction energy: -5.2 ± 0.6 kcal/mol

reactant: C=CO[CH:1](/C=C\[SH:2])[OH:3]
product: C=CO/[CH:1]=C\C=[S:2].[OH2:3]
bonds: broken C1–O3, S2–H4; formed O3–H4
barrier: 33.2 ± 0.6 kcal/mol
reaction energy: 9.8 ± 0.6 kcal/mol

reactant: OC(O[CH:2]=[CH2:3])/[CH:1]=C\[SH:4]
product: O[C@H]1O[CH2:2][CH2:3][C@@H:1]1C=[S:4]
bonds: broken S4–H5; formed C1–C3, C2–H5
barrier: 40.3 ± 0.6 kcal/mol
reaction energy: -19.8 ± 0.6 kcal/mol

reactant: C=C[O:2][CH:1](/C=C\S)[OH:3]
product: C=C[OH:2].S/C=C\[CH:1]=[O:3]
bonds: broken C1–O2, O3–H4; formed O2–H4
barrier: 43.5 ± 0.6 kcal/mol
reaction energy: 4.1 ± 0.6 kcal/mol

* * *

reactant: CCC(C[CH3:3])C(C(C)=[CH2:1])=[CH2:2]
product: CCC1C[CH2:3][CH2:2]C1=C(C)[CH3:1]
bonds: broken C3–H4; formed C1–H4, C2–C3
barrier: 79.8 ± 2.0 kcal/mol
reaction energy: -16.2 ± 0.4 kcal/mol

reactant: C=C(C(CC)C[CH3:3])[C:2](C)=[CH2:1]
product: C=C1C(CC)C[CH2:3][C:2]1(C)[CH3:1]
bonds: broken C3–H4; formed C1–H4, C2–C3
barrier: 94.5 ± 0.4 kcal/mol
reaction energy: -16.1 ± 0.4 kcal/mol

reactant: C=C(C)[C:1](C(CC)C[CH3:3])=[CH2:2]
product: C=C(C)[C@H:1]1[C@@H](CC)C[CH2:3][CH2:2]1
bonds: broken C3–H4; formed C1–H4, C2–C3
barrier: 103.2 ± 0.4 kcal/mol
reaction energy: -12.5 ± 0.4 kcal/mol

reactant: C=C(C(CC)C[CH3:3])[C:2](C)=[CH2:1]
product: C=C1[C@@H](CC)C[CH2:3][CH2:1][C@H:2]1C
bonds: broken C3–H4; formed C1–C3, C2–H4
barrier: 105.4 ± 0.5 kcal/mol
reaction energy: -18.4 ± 0.4 kcal/mol

reactant: C=C(C(CC)CC)[C:2](=[CH2:1])[CH3:3]
product: C=C(C(CC)CC)[C:2]#[CH:1].[CH4:3]
bonds: broken C1–H4, C2–C3; formed C3–H4
barrier: 122.1 ± 0.4 kcal/mol
reaction energy: 31.8 ± 0.4 kcal/mol